Calculated reactions, lowest barriers found (gas phase, no zero-point energy; products apart)

product, barrier, reaction energy (kcal/mol)

C=CCC1COC1=C
C=CCCC1=CCO1	43.0 ± 0.3	5.8 ± 0.3
C=C=O.C=CCC=C	58.2 ± 0.4	7.6 ± 0.3
C1CCC2=C(C1)CO2	75.7 ± 2.0	-11.2 ± 0.3
C=C/C=C/COC=C	77.3 ± 0.3	-2.2 ± 0.3
C=C=CCC=C.C=O	79.5 ± 0.3	27.2 ± 0.3
C=C=C(CO)CC=C	91.7 ± 0.3	6.3 ± 0.3